Easiest reactions found, calculated (gas phase, electronic energies; products apart; machine-learned potential, ±0.6 kcal/mol)

O=CCN1C[SiH2]C1O
1. [CH]N(CC=O)C[SiH2]O; Ea = 22.9 kcal/mol; ΔE -7.8 kcal/mol
2. O=CCNC[SiH2]C=O; Ea = 41.2 kcal/mol; ΔE -4.7 kcal/mol
3. O=CC/[N+](=C/O)C[SiH2-]; Ea = 43.9 kcal/mol; ΔE +33.4 kcal/mol
4. O.O=CCN1C=[SiH]C1; Ea = 55.5 kcal/mol; ΔE +29.4 kcal/mol
5. O=CC[NH+]1C[SiH-]C1O; Ea = 59.3 kcal/mol; ΔE +28.5 kcal/mol